Loss of methane, calculated barrier (gas phase, electronic energies; closed-shell steps only; machine-learned potential)

barrier in kcal/mol
CC(=O)C1=C(O)[C@]2(Cl)C[C@@H]2S1 | C.O=C=C1S[C@H]2C[C@@]2(Cl)C1=O | 65.1 ± 0.8
CCB(S)CN=C(C)C | C.CCB1CN=C(C)S1 | 74.0 ± 0.6
CC/C(P)=C(/S)CN | C.C=C(P)/C(S)=C/N | 77.2 ± 0.6
C[C@H]1CCO[C@@](C)(O)C1 | C.CC1CCOC(=O)C1 | 82.1 ± 0.4
C/C=C(\N)P(C)C | C.CC1C(=N)P1C | 83.4 ± 0.5
C[C@@H](N)C(C)(C)[C@H](C)S | C.CC(N)C(C)(C)C=S | 86.2 ± 2.1
CC(O)(C=S)CP(Br)[SiH2]O | C.O=C(C=S)CP(Br)[SiH2]O | 87.2 ± 0.7
C[C@H]1CCC[C@@]1(C)C=O | C.CC1CCCC1=C=O | 88.4 ± 0.4
C=CC[C@]1(C)C[C@]1(C)O | C.C=CCC1(C)CC1=O | 96.8 ± 0.4
C=CC[C@](C)(N[Si@H](C)O)SC | C.C=CC/C(=N/[SiH](C)O)SC | 100.1 ± 0.8